Loss of carbon dioxide: 6 computed examples (electronic energies, gas phase; relative to separate molecules; closed-shell steps only; machine-learned potential, ±0.7 kcal/mol)

barrier in kcal/mol
O=C(O)CC1C=C(F)C1 | CC1C=C(F)C1.O=C=O | 76.7
O=CC1=CC(CC(=O)O)C1 | CC1C=C(C=O)C1.O=C=O | 76.7
O=C(O)CC1=CC(CCl)C1 | CC1=CC(CCl)C1.O=C=O | 76.1
O=C(O)CC1=CC(CCl)C1 | C=C1CC(CCl)C1.O=C=O | 42.6
O=C(O)CC1C=C([SiH3])C1 | CC1C=C([SiH3])C1.O=C=O | 76.3
C=CNC(=O)O.FCNS | C=CN.FCNS.O=C=O | 36.2